Calculated reactions (gas phase, electronic energies; relative to separate molecules; from a machine-learned potential)

CCO/C(Br)=C/N

| product | barrier (kcal/mol) |
|---|---|
| C=C.NCC(=O)Br | 39.8 ± 0.5 |
| CCOC(Br)[C]N | 58.6 ± 0.5 |
| CCOC(Br)C=N | 66.6 ± 0.5 |
| CC[OH+]/C(Br)=[C-]/N | 77.0 ± 0.5 |

---

C=C(CC)N1C2N=S21.C=CCNSC

| product | barrier (kcal/mol) |
|---|---|
| CCC(CC/C=C/NSC)N1C2N=S21 | 35.2 ± 1.0 |
| C=CCN(/C=N\SNC(=C)CC)SC | 57.5 ± 1.0 |

---

C=C/C(B(C)C)=C(\N)O

| product | barrier (kcal/mol) |
|---|---|
| C/C=C(/B(C)C)C(=N)O | 32.3 ± 0.6 |
| C=CC(=C=O)B(C)C.N | 42.0 ± 0.7 |
| C=CC(=[B-](C)C)C(=N)[OH2+] | 61.5 ± 0.6 |

---

CSC1C=CC=CC1=O

| product | barrier (kcal/mol) |
|---|---|
| C=S.Oc1ccccc1 | 31.2 ± 0.6 |
| C/[S+]=C1/CC=CC=C1[O-] | 39.5 ± 0.6 |
| CSC1=CC=CCC1=O | 41.8 ± 0.7 |
| CS/C=C\C=C/C=C=O | 42.7 ± 0.6 |
| O=C1C[C@@H]2C=C[C@H]1SC2 | 59.3 ± 2.1 |

---

CC#CC1(C)CSN1C

| product | barrier (kcal/mol) |
|---|---|
| C=NSCC(C)=C=CC | 39.2 ± 0.6 |
| C=NC(C)(C#CC)CS | 45.2 ± 2.1 |
| CC1=[C-]C2(C)CS[N+]12C | 48.5 ± 0.7 |
| CC#CC1(C)[CH-]S[NH+]1C | 74.3 ± 0.6 |

---

C[C@@H]1N2C[C@@]12Br

| product | barrier (kcal/mol) |
|---|---|
| C=N/C(Br)=C/C | 35.6 ± 0.5 |
| C=C(Br)/N=C\C | 40.9 ± 0.5 |
| CC1N=C1CBr | 52.2 ± 2.0 |
| C=CC1(Br)CN1 | 72.2 ± 0.5 |